Calculated reaction energies (gas phase, electronic energies; relative to separate molecules; products apart, ions in contact; closed-shell steps only; from a machine-learned potential)

{"reactant": "CC(=S)C(S)C(=N)NS", "reactions_ev": [{"product": "CC(=S)C(S)/C(N)=N\\S", "reaction_energy": -0.03, "error": 0.03, "type": "[1,3] hydrogen shift"}, {"product": "CC1S[SH]=NC(=N)C1S", "reaction_energy": 0.57, "error": 0.03}, {"product": "CC=S.N=C(C=S)NS", "reaction_energy": 0.93, "error": 0.03}]}
{"reactant": "C=C1C(C)=C(CCl)CC1O", "reactions_ev": [{"product": "C=C1CC(O)C(=C)C1=C.Cl", "reaction_energy": 1.02, "error": 0.03, "type": "loss of hydrogen chloride"}, {"product": "CC1=C(CCl)C[C@@H]2O[C@]12C", "reaction_energy": 0.5, "error": 0.03}, {"product": "C=C1C=CC(CCl)=C1C.O", "reaction_energy": 0.43, "error": 0.03, "type": "loss of water"}, {"product": "CC1=C(C)C(O)C=C1CCl", "reaction_energy": 0.09, "error": 0.03, "type": "[1,5] hydrogen shift"}, {"product": "C=C/C(C)=C(/CCl)CC=O", "reaction_energy": 0.58, "error": 0.03}, {"product": "C=C(C=O)/C(C)=C(\\C)CCl", "reaction_energy": 0.5, "error": 0.03}]}
{"reactant": "CCC(C)(C)/C(CO)=N/C", "reactions_ev": [{"product": "C=NC(=C)C(C)(C)CC.O", "reaction_energy": 0.34, "error": 0.03, "type": "loss of water"}, {"product": "CCC(C)(C)/C(=C\\O)NC", "reaction_energy": 0.15, "error": 0.03, "type": "[1,3] hydrogen shift"}]}
{"reactant": "CC1(C)SCC1N", "reactions_ev": [{"product": "C=S.CC(C)=CN", "reaction_energy": 1.31, "error": 0.02, "type": "retro-[2+2] cycloaddition"}, {"product": "C=C(C)C(N)CS", "reaction_energy": 0.27, "error": 0.02}, {"product": "CC1(C)SC1CN", "reaction_energy": 0.05, "error": 0.02}, {"product": "C=CN.CC(C)=S", "reaction_energy": 0.95, "error": 0.02, "type": "retro-[2+2] cycloaddition"}, {"product": "CC1(C)C=CS1.N", "reaction_energy": 0.85, "error": 0.02, "type": "loss of ammonia"}, {"product": "CC(C)SCC=N", "reaction_energy": 0.08, "error": 0.02}, {"product": "CSC(C)(C)C=N", "reaction_energy": 0.01, "error": 0.02}]}
{"reactant": "N#C[SiH](O)F.SCc1ncco1", "reactions_ev": [{"product": "O[Si@@H](F)C1=N[C@@]2(CS)N=C[C@@H]1O2", "reaction_energy": 0.86, "error": 0.04, "type": "[4+2] cycloaddition"}, {"product": "N#C[Si@@](O)(F)[C@@]1(CS)N=CCO1", "reaction_energy": -0.38, "error": 0.04, "type": "addition"}, {"product": "N=C(SCc1ncco1)[SiH](O)F", "reaction_energy": -0.31, "error": 0.04, "type": "addition"}]}
{"reactant": "NON(O)N1CC1(N)CCS", "reactions_ev": [{"product": "NC1(CCS)C/[N+]1=N\\O.N[O-]", "reaction_energy": 0.38, "error": 0.09, "type": "dissociation"}, {"product": "N=C(CCS)C/N=N/ON.O", "reaction_energy": -1.81, "error": 0.03, "type": "loss of water"}]}
{"reactant": "CO/C=C(\\C)O.S=C1CC1(S)Cl", "reactions_ev": [{"product": "CO[C@@H](S[C@@H]1C[C@]1(S)Cl)C(C)=O", "reaction_energy": -2.0, "error": 0.04, "type": "addition"}, {"product": "C=C(O)[C@@H](OC)S[C@@H]1C[C@]1(S)Cl", "reaction_energy": -1.43, "error": 0.04, "type": "addition"}, {"product": "COC[C@@](C)(O)S[C@]1(Cl)CC1=S", "reaction_energy": -1.09, "error": 0.04, "type": "addition"}]}
{"reactant": "C=N[Si@@H]1C[C@H]1C", "reactions_ev": [{"product": "CC1CN=[SiH]C1", "reaction_energy": -0.18, "error": 0.02, "type": "[1,3] shift of a group"}, {"product": "C=CC/[SiH]=N/C", "reaction_energy": 0.35, "error": 0.02}]}
{"reactant": "C=CCC1=CC(C)CSC1", "reactions_ev": [{"product": "C[C@@H]1CSC=C2CCC[C@@H]21", "reaction_energy": -0.81, "error": 0.03}, {"product": "C#C.C=C1CSCC(C)C1", "reaction_energy": 1.67, "error": 0.03, "type": "loss of acetylene"}, {"product": "C[C@@H]1CSC[C@H]2CC=C[C@@H]21", "reaction_energy": -0.63, "error": 0.03}]}
{"reactant": "CC/C(C)=C(\\Cl)C(C)O", "reactions_ev": [{"product": "C=C(CC)/C(Cl)=C/C.O", "reaction_energy": 0.51, "error": 0.03, "type": "loss of water"}, {"product": "C=C/C(Cl)=C(\\C)CC.O", "reaction_energy": 0.51, "error": 0.03, "type": "loss of water"}, {"product": "CC[C@@H](C)[C@@]1(Cl)O[C@@H]1C", "reaction_energy": 0.37, "error": 0.03}, {"product": "C.C=C(CC)/C(Cl)=C/O", "reaction_energy": 0.7, "error": 0.03, "type": "loss of methane"}, {"product": "CC/C(C)=C\\Cl.CC=O", "reaction_energy": 0.63, "error": 0.03, "type": "loss of acetaldehyde"}, {"product": "C/C=C(C)\\C(Cl)=C\\C.O", "reaction_energy": 0.48, "error": 0.03, "type": "loss of water"}, {"product": "C.C=C(CC)/C(Cl)=C\\O", "reaction_energy": 0.92, "error": 0.03, "type": "loss of methane"}]}
{"reactant": "C=C[Si](C)(C=O)CC#COC", "reactions_ev": [{"product": "C=C=C(OC)[C@@H]1O[Si@@]1(C)C=C", "reaction_energy": -0.55, "error": 0.03}, {"product": "COC1=C=C[Si@@](C)(C=O)[C@H]1C", "reaction_energy": 0.16, "error": 0.03}]}
{"reactant": "OC1=CN=C=C1.S=CC1CCS1", "reactions_ev": [{"product": "OC1=CC#[N+]C1.[S-]/C=C1/CCS1", "reaction_energy": -1.12, "error": 0.09, "type": "hydrogen transfer between molecules"}]}